Computed reactions and their energies (gas phase, electronic energies; relative to the pair in contact; products in contact; machine-learned potential)

ClC/C=C/c1ccc([NH2:1])cc1.[NH4+:2]>>ClC/C=C/c1ccc([NH3+:1])cc1.[NH3:2]
broken N2–H3; formed N1–H3
energy change -9 ± 4 kJ/mol

Nc1ccc(/C=C/CCl)c[cH:1]1.[NH4+:2]>>[NH2+]=C1C=CC(/C=C/CCl)=C[CH2:1]1.[NH3:2]
broken N2–H3; formed C1–H3
energy change 74 ± 4 kJ/mol

Nc1cc[c:1](/C=C/CCl)cc1.[NH4+:2]>>[NH2+]=C1C=C[CH:1](/C=C/CCl)C=C1.[NH3:2]
broken N2–H3; formed C1–H3
energy change 79 ± 4 kJ/mol

N[c:1]1ccc(/C=C/CCl)c[cH:2]1.[NH4+:3]>>N[C@H:1]1C=CC(/C=C/CCl)=C[C@@H:2]1[NH3+:3]
broken N3–H4; formed C1–H4, C2–N3
energy change 117 ± 4 kJ/mol

* * *

O/C=[CH:1]\CCl.[NH4+:2]>>[NH3:2].[OH+]=C[CH2:1]CCl
broken N2–H3; formed C1–H3
energy change 72 ± 2 kJ/mol

* * *

COC/[CH:1]=C/[CH2:2][Cl:3].[N-]=[N+]=[N-:4]>>COC[CH:1](C=[CH2:2])[N:4]=[N+]=[N-].[Cl-:3]
broken C2–Cl3; formed C1–N4
energy change -26 ± 3 kJ/mol

COC/C=C/[CH2:1][Cl:2].[N-]=[N+]=[N-:3]>>COC/C=C/[CH2:1][N:3]=[N+]=[N-].[Cl-:2]
broken C1–Cl2; formed C1–N3
energy change -40 ± 3 kJ/mol

COC/[CH:1]=[CH:2]/CCl.[N+](=[N-:3])=[N-:4]>>COC[C@@H:1]1[C@@H:2](CCl)[N:3]=N[N-:4]1
formed C1–N4, C2–N3
energy change -23 ± 3 kJ/mol

CO[CH2:3]/C=C/[CH2:1][Cl:2].[N-]=[N+]=[N-:4]>>CO/[CH:3]=C/C=[CH2:1].[Cl-:2].[N-]=[N+]=[NH:4]
broken C1–Cl2, C3–H5; formed H5–N4
energy change -56 ± 3 kJ/mol

ClC/C=C/C[O:1][CH3:2].[N-]=[N+]=[N-:3]>>ClC/C=C/C[O-:1].[N-]=[N+]=[N:3][CH3:2]
broken O1–C2; formed C2–N3
energy change 134 ± 3 kJ/mol

* * *

[N-]=[N+]=[N-:3].[SiH3]/C=C\[CH2:1][Cl:2]>>[Cl-:2].[N-]=[N+]=[N:3][CH2:1]/C=C\[SiH3]
broken C1–Cl2; formed C1–N3
energy change -38 ± 2 kJ/mol

[N-]=[N+]=[N-:4].[SiH3]/[CH:1]=C\[CH2:2][Cl:3]>>[Cl-:3].[N-]=[N+]=[N:4][CH:1]([SiH3])C=[CH2:2]
broken C2–Cl3; formed C1–N4
energy change -8 ± 2 kJ/mol

[N+](=[N-:3])=[N-:4].[SiH3]/[CH:1]=[CH:2]\CCl>>[SiH3][C@@H:1]1[C@H:2](CCl)[N:4]=N[N-:3]1
formed C1–N3, C2–N4
energy change 1 ± 2 kJ/mol

* * *

C#CC/C=C/[CH2:1][Cl:2].[N-]=[N+]=[N-:3]>>C#CC/C=C/[CH2:1][N:3]=[N+]=[N-].[Cl-:2]
broken C1–Cl2; formed C1–N3
energy change -38 ± 3 kJ/mol

C#CC/[CH:1]=C/[CH2:2][Cl:3].[N-]=[N+]=[N-:4]>>C#CC[CH:1](C=[CH2:2])[N:4]=[N+]=[N-].[Cl-:3]
broken C2–Cl3; formed C1–N4
energy change -48 ± 3 kJ/mol

C#CC/[CH:1]=[CH:2]/CCl.[N+](=[N-:3])=[N-:4]>>C#CC[C@@H:1]1[C@@H:2](CCl)[N-:4]N=[N:3]1
formed C1–N3, C2–N4
energy change -26 ± 3 kJ/mol

C#CC/[CH:1]=[CH:2]/CCl.[N+](=[N-:3])=[N-:4]>>C#CC[C@H:1]1[C@H:2](CCl)[N:3]=N[N-:4]1
formed C1–N4, C2–N3
energy change -26 ± 3 kJ/mol

ClC/C=C/C[C:1]#[CH:2].[N+](=[N-:3])=[N-:4]>>ClC/C=C/C[c:1]1[cH:2][n:4][n-][n:3]1
formed C1–N3, C2–N4
energy change -221 ± 3 kJ/mol

* * *

ClC/[CH:2]=[CH:1]/c1ccccc1.[N+](=[N-:3])=[N-:4]>>ClC[C@@H:2]1[C@@H:1](c2ccccc2)[N:3]=N[N-:4]1
formed C1–N3, C2–N4
energy change -11 ± 4 kJ/mol

ClC/C=C/c1ccc[cH:1][cH:2]1.[N+](=[N-:3])=[N-:4]>>ClC/C=C/C1=CC=C[C@H:1]2[C@@H:2]1[N-:4]N=[N:3]2
formed C1–N3, C2–N4
energy change 131 ± 4 kJ/mol

ClC/[CH:2]=[CH:1]/c1ccccc1.[N-]=[N+:4]=[N-:3]>>ClC[C@@H:2]1[C@@H:1](c2ccccc2)[N-:3]1.N#[N:4]
broken N3–N4; formed C1–N3, C2–N3
energy change -50 ± 4 kJ/mol

* * *

C(=[CH:1]/c1ccncc1)/[CH2:2][Cl:3].[BH4-:4]>>C([CH2:1]c1ccncc1)=[CH2:2].[BH3:4].[Cl-:3]
broken C2–Cl3, B4–H5; formed C1–H5
energy change -32 ± 3 kJ/mol

ClC/[CH:2]=[CH:1]\c1ccncc1.[BH4-:3]>>ClC[CH:2]([CH2:1]c1ccncc1)[BH3-:3]
broken B3–H4; formed C1–H4, C2–B3
energy change -142 ± 3 kJ/mol

ClC/[CH:2]=[CH:1]\c1ccncc1.[BH4-:3]>>ClC[C@H:2]1[C@@H:1](c2ccncc2)[BH2-:3]1.[H:4][H:5]
broken B3–H4, B3–H5; formed C1–B3, C2–B3, H4–H5
energy change -36 ± 3 kJ/mol

ClC/C=C\[c:1]1ccnc[cH:2]1.[BH4-:3]>>ClC/C=C\[C@:1]12C=CN=C[C@H:2]1[BH2-:3]2.[H:4][H:5]
broken B3–H4, B3–H5; formed C1–B3, C2–B3, H4–H5
energy change 84 ± 3 kJ/mol

* * *

C=C(C)/C=C\[CH2:1][Cl:2].[BH4-:3]>>C=C(C)/C=C\[CH3:1].[BH3:3].[Cl-:2]
broken C1–Cl2, B3–H4; formed C1–H4
energy change -46 ± 2 kJ/mol

C=C(C)/[CH:1]=C\[CH2:2][Cl:3].[BH4-:4]>>C=C(C)[CH2:1]C=[CH2:2].[BH3:4].[Cl-:3]
broken C2–Cl3, B4–H5; formed C1–H5
energy change -47 ± 2 kJ/mol

CC(/C=[CH:1]\CCl)=[CH2:2].[BH4-:3]>>CC(=C[CH:1](CCl)[BH3-:3])[CH3:2]
broken B3–H4; formed C1–B3, C2–H4
energy change -126 ± 2 kJ/mol

* * *

COC/[CH:1]=C\[CH2:2][Cl:3].[BH4-:4]>>COC[CH2:1]C=[CH2:2].[BH3:4].[Cl-:3]
broken C2–Cl3, B4–H5; formed C1–H5
energy change -45 ± 2 kJ/mol

C[O:4][CH2:3]/C=C\[CH2:1][Cl:2].[BH4-:5]>>C(C=[CH2:3])=[CH2:1].C[O:4][BH2:5].[Cl-:2].[H:6][H:7]
broken C1–Cl2, C3–O4, B5–H6, B5–H7; formed O4–B5, H6–H7
energy change -140 ± 2 kJ/mol

ClC/C=C\C[O:1][CH3:2].[BH4-:3]>>ClC/C=C\C[O:1][BH2:3].[CH3-:2].[H:4][H:5]
broken O1–C2, B3–H4, B3–H5; formed O1–B3, H4–H5
energy change 157 ± 2 kJ/mol

* * *

C[Si](C)(C)/C=C/[CH2:1][Cl:2].[BH4-:3]>>C[Si](C)(C)/C=C/[CH3:1].[BH3:3].[Cl-:2]
broken C1–Cl2, B3–H4; formed C1–H4
energy change -52 ± 3 kJ/mol

C[Si](C)(C)/[CH:1]=C/[CH2:2][Cl:3].[BH4-:4]>>C[Si](C)(C)[CH2:1]C=[CH2:2].[BH3:4].[Cl-:3]
broken C2–Cl3, B4–H5; formed C1–H5
energy change -63 ± 3 kJ/mol

C[Si](C)(C)/[CH:1]=[CH:2]/CCl.[BH4-:3]>>C[Si](C)(C)[C@H:1]1[C@H:2](CCl)[BH2-:3]1.[H:4][H:5]
broken B3–H4, B3–H5; formed C1–B3, C2–B3, H4–H5
energy change -30 ± 3 kJ/mol

* * *

CS/C=C\[CH2:1][Cl:2].[BH4-:3]>>CS/C=C\[CH3:1].[BH3:3].[Cl-:2]
broken C1–Cl2, B3–H4; formed C1–H4
energy change -63 ± 2 kJ/mol

CS/[CH:1]=C\[CH2:2][Cl:3].[BH4-:4]>>CS[CH2:1]C=[CH2:2].[BH3:4].[Cl-:3]
broken C2–Cl3, B4–H5; formed C1–H5
energy change -45 ± 2 kJ/mol

ClC/C=C\[S:1][CH3:2].[BH4-:3]>>ClC/C=C\[S-:1].[BH3:3].[CH4:2]
broken S1–C2, B3–H4; formed C2–H4
energy change -9 ± 2 kJ/mol

CS/[CH:1]=[CH:2]\CCl.[BH4-:3]>>CS[C@@H:1]1[C@H:2](CCl)[BH2-:3]1.[H:4][H:5]
broken B3–H4, B3–H5; formed C1–B3, C2–B3, H4–H5
energy change -42 ± 2 kJ/mol

* * *

C/[CH:1]=C/[CH2:2][Cl:3].[BH4-:4]>>C[CH2:1]C=[CH2:2].[BH3:4].[Cl-:3]
broken C2–Cl3, B4–H5; formed C1–H5
energy change -45 ± 2 kJ/mol

C/C=C/[CH2:1][Cl:2].[BH4-:3]>>C/C=C/[CH3:1].[BH3:3].[Cl-:2]
broken C1–Cl2, B3–H4; formed C1–H4
energy change -52 ± 2 kJ/mol

C/[CH:1]=[CH:2]/CCl.[BH4-:3]>>C[C@H:1]1[C@H:2](CCl)[BH2-:3]1.[H:4][H:5]
broken B3–H4, B3–H5; formed C1–B3, C2–B3, H4–H5
energy change 0 ± 2 kJ/mol